[1,3] hydrogen shift, calculated reaction energy (gas phase, no zero-point energy; closed-shell steps only; machine-learned potential, ±0.6 kcal/mol)

(reaction energy; kcal/mol)
O=C(CO)CCBr>>OC/C(O)=C/CBr  10
CC(CO)/C(C=S)=N/CO>>C/C(CO)=C(/C=S)NCO  -5
C=C(O)SC(=O)CCl>>CC(=O)SC(=O)CCl  -13
C=C1CCC(=O)C(=O)O1>>C=C1CC=C(O)C(=O)O1  -3
C/N=C(\CN)NC(C)=S>>C/N=C(CN)/N=C(\C)S  12
NC1CCCNP1S>>[NH3+]C1[CH-]CCNP1S  76
C/C=C(O)/C(Cl)=N/C>>CCC(=O)/C(Cl)=N/C  -3
C=C(N)/C=C(\C)CC[SiH3]>>CC(=N)/C=C(\C)CC[SiH3]  -4
C[C@@H](C(O)O)[C@H](S)SN>>CC(C(O)O)C([S-])[SH+]N  27
CC(=O)CCC(O)SN>>C/C(O)=C\CC(O)SN  12
O=[N+]([O-])C[SiH3]>>[O-]/[N+](O)=C/[SiH3]  10
CC1=NCC(O)=CC1>>CC1=NCC(=O)CC1  -7
CC#CC[N+](=O)[O-]>>CC#C/C=[N+](\[O-])O  8
C=C/N=C(/O)C(N)([SiH3])[SiH3]>>C=CNC(=O)C(N)([SiH3])[SiH3]  -20
C[BH2-]O/C(C)=[O+]\CC(N)=O>>C[BH2-]O/C(C)=[O+]\CC(=N)O  13
C[N+](=O)[O-]>>C=[N+]([O-])O  15
N/C=N/NC(=O)CN=O>>N=CNNC(=O)CN=O  4
C=C(C)/C(O)=N\N>>C=C(C)C(=O)NN  -12
CC(=O)ONC(C)(C)F>>C=C(O)ONC(C)(C)F  28
CC1=C2C(=O)NCOC12>>CC1=C2C(O)=NCOC12  11
N[C@@H]1NCC(=S)[C@@]1(O)F>>N[C@@H]1NC=C(S)[C@@]1(O)F  -5
O=[N+]([O-])CC(F)F>>[O-]/[N+](O)=C\C(F)F  13
CON1CC(C)=NSO1>>C=C1CN(OC)OSN1  10
N#COC(=N)S>>N#COC(N)=S  -12
CP(C)/C=[NH+]/CN>>CP(C)CNC=[NH2+]  -15